Hydrogen shift, carried by another molecule, calculated (electronic energies, gas phase; relative to separate molecules; products apart, ions in contact; ±3 kJ/mol)

reaction energy, barrier in kJ/mol
O=C=C1NCS1.O=c1[nH]cno1 → O=C=C1NCS1.Oc1ncno1: 30, 144
CN(C)C.CSC(=O)CCF → CN(C)C.CS/C(O)=C/CF: 83, 99
CSC(=O)CC1CO1.Oc1ccccc1 → CSC(=O)CC1CO1.O=C1C=CC=CC1: 79, 185
C#[N+][O-].CSC(=O)CC=O → CSC(=O)CC=O.[C-]#[N+]O: 61, 169
CSSS.C[C@]12C=C[C@H]1N2 → CSS[S-].C[C@]12C=C[C@H]1[NH2+]2: 35, 166
CSC(=O)CS.NN → CS/C(O)=C\S.NN: 80, 132
NC(C=O)C=S.O=C1NCCN1 → N/C(C=O)=C/S.O=C1NCCN1: -34, 61